Isomers, calculated energies in kcal/mol (electronic energies, gas phase; best shapes found; ±0.5 kcal/mol)

C[C@H]1C[C@@H](O)CCO1 < CCOC(C)CC=O < CC(C)OCCC=O < C/C=C/C(O)CCO
0, 12, 13, 15